[1,3] hydrogen shift, calculated barrier (electronic energies, gas phase; closed-shell steps only)

barrier in kcal/mol
CCC1(O)C=CPOC1 → CCC1(O)CC=POC1: 61 ± 1
CC(C)CS(=O)(=O)O → CC(C)C=S(=O)(O)O: 71 ± 1
C=CCS(=O)(=O)O → C=CC=S(=O)(O)O: 71 ± 1
NCC=C=C1CCOC1 → [NH3+]CC#C[C-]1CCOC1: 64 ± 1
CC(C)/C=C/C(=O)O → CC(C)C=C=C(O)O: 78 ± 1
C#CCCS(=O)(=O)O → C#CCC=S(=O)(O)O: 74 ± 1
CC(C)=C=N/N=C/P → CC(C)=C=NNC=P: 42 ± 1
Cc1nc(C)[si](C)o1 → C=C1N=C(C)O[SiH]1C: 66 ± 1
C=NC/C(C)=C(/C)OC → C/N=C/C(C)=C(/C)OC: 77 ± 1
CCC(C)/C(O)=C\S → CC[C@H](C)[C@@H](O)C=S: 63 ± 1
CC1C(=O)CN(N)/C1=N/C#N → CC1C([O-])=CN([NH3+])/C1=N/C#N: 63 ± 1
C=NS/C(O)=C/C → C=NSC(=O)CC: 60 ± 1
C[SiH2]O/C(C[SiH3])=C(/N)C(C)C → C[SiH2]OC(C[SiH2-])C(=[NH2+])C(C)C: 63 ± 2
O=C=C(S)C1BON1 → O=CC(=S)C1BON1: 60 ± 2
O=S(=O)(O)CCCO → O=S(O)(O)=CCCO: 71 ± 1